Ring opening, calculated barrier and reaction energy (gas phase, no zero-point energy; machine-learned potential)

(barrier, reaction energy; kJ/mol)
CC1=C(C)C(C[SiH2]N)=CON1 | CC(=N)/C(C)=C(\C=O)C[SiH2]N | 49 ± 3 | -157 ± 3
OC1=CCOC=C1Cl | C=C/C(O)=C(/Cl)C=O | 74 ± 2 | -19 ± 2
CC1(Br)SC2=C1NC2 | C/C(Br)=C1/NCC1=S | 81 ± 9 | -174 ± 2
C/C=C/C1C=CO1 | C/C=C/C=C/C=O | 81 ± 1 | -133 ± 1
C[C@H]1CNN2S[C@@]12O | CC1CN[N+]([S-])=C1O | 87 ± 2 | -47 ± 3
NSC1=CC1SN | NS[C]/C=C/SN | 101 ± 2 | 11 ± 2
COC1CC=C1N | C=C/C(N)=C/OC | 123 ± 2 | -38 ± 2
OCN1CSC1 | C=[N+](CO)C[S-] | 129 ± 2 | 57 ± 2
COC(=C=O)[C@H]1C=N[C@H]1C | C/C=N/C=C\C(=C=O)OC | 143 ± 3 | -53 ± 3
CC(C#N)C1=C(N)C1 | C=C([C]N)C(C)C#N | 145 ± 2 | 5 ± 2
CN1OC1(N)C(=O)Cl | CN([O-])C(=[NH2+])C(=O)Cl | 155 ± 9 | -65 ± 2
CC1CC2=C1CCC2 | C=C1CCC/C1=C/C | 157 ± 1 | -77 ± 1
CC1CC=NC=N1 | C=C/N=C\N=C\C | 160 ± 2 | 72 ± 2
CC1=CCC1(N)Br | C=C/C(C)=C(/N)Br | 169 ± 2 | -18 ± 2
CC[SiH2]CC1=CCC1C | C=C/C(=C\C)C[SiH2]CC | 174 ± 3 | -29 ± 3